Calculated relative energies of isomers, kcal/mol (gas phase, no zero-point energy; best shapes found; ±0.7 kcal/mol)

| isomer | energy |
|---|---|
| CC(=O)CCOS(C)(=O)=O | 0.0 |
| CS(=O)(=O)OCCCC=O | 7.1 |
| CS(=O)(=O)OCCC1CO1 | 30.1 |
| C=S(=O)(O)OCCC1CO1 | 76.4 |

| isomer | energy |
|---|---|
| CSSC(=N)CC(=O)CCl | 0.0 |
| CSC1(CCl)CC(S)=NO1 | 34.9 |
| CSC1(CCl)CC(=S)NO1 | 36.1 |
| CSC1(CCl)C=C(S)NO1 | 49.9 |